Calculated reaction energies (gas phase, electronic energies; relative to separate molecules; products apart, ions in contact; closed-shell steps only)

reaction, reaction energy (eV)
OC1(CF)CCCO1>>O=C(CF)CCCO  +0.26 ± 0.02
OC1(CF)CCCO1>>OCCC/C(O)=C/F  +0.73 ± 0.02
OC1(CF)CCCO1>>F/C=C1\CCCO1.O  +0.97 ± 0.02
OC1(CF)CCCO1>>OCC/C=C(\O)CF  +0.70 ± 0.02
OC1(CF)CCCO1>>CCCOC(=O)CF  -0.15 ± 0.02
OC1(CF)CCCO1>>C=CCC(O)(O)CF  +0.36 ± 0.02
OC1(CF)CCCO1>>CF.O=C1CCCO1  +0.13 ± 0.02
S=C(Cl)C1=CCCS1>>ClC1=C2SCCC2S1  +0.58 ± 0.02
S=C(Cl)C1=CCCS1>>S/C(Cl)=C1\C=CCS1  +0.05 ± 0.02
S=C(Cl)C1=CCCS1>>Cl[C@]12S[C@]13SCC[C@H]32  +1.73 ± 0.02
S=C(Cl)C1=CCCS1>>C/C=C\C(=S)C(=S)Cl  +0.90 ± 0.02
S=C(Cl)C1=CCCS1>>C=CCC(=S)C(=S)Cl  +1.03 ± 0.02
C=C1C#CC=C1.N#CNC=O>>C=C1C=CC=C1N=C=NC=O  -4.21 ± 0.04
C=C(S)P(C)O.FC1=C2CN2S1>>C=C(S)P(C)[O-].FC1=[S+]N2CC12  +0.06 ± 0.09
CC1=C[SiH]1N.CS/C(O)=N\N>>CS/C(O)=N\N[C@]1(C)C[Si@@H]1N  -0.83 ± 0.04
CC1=C[SiH]1N.CS/C(O)=N\N>>CS/C(O)=N\N[C@H]1[C@H](C)[Si@H]1N  -0.71 ± 0.04
C=CC(O)NCOO>>C=CC=O.NCOO  +0.49 ± 0.02
C=CC(O)NCOO>>C=CC(O)N=C.OO  +1.03 ± 0.02
C=CC(O)NCOO>>C=C/C=N/COO.O  +0.49 ± 0.02
CC(=O)[C@H](C)C(=S)[Si@H](O)Cl>>C[C@H]1O[Si@@](O)(Cl)C(=S)[C@H]1C  -1.41 ± 0.03
CC(=O)[C@H](C)C(=S)[Si@H](O)Cl>>C[C@@H]1C(=S)[Si@@H](Cl)O[C@]1(C)O  +0.15 ± 0.03
CC(=O)[C@H](C)C(=S)[Si@H](O)Cl>>C/C=C(\S)[SiH](O)Cl.C=C=O  +1.22 ± 0.03
CC(=O)[C@H](C)C(=S)[Si@H](O)Cl>>C/C(O)=C(\C)C(=S)[SiH](O)Cl  +0.24 ± 0.03
CC(=O)[C@H](C)C(=S)[Si@H](O)Cl>>CC(=O)/C(C)=C(/S)[SiH](O)Cl  -0.15 ± 0.03
CC(O)N=C=C=C(O)CO>>CC=O.N#C/C=C(/O)CO  -1.09 ± 0.03
CC(O)N=C=C=C(O)CO>>CC(O)N=C=CC(=O)CO  -1.16 ± 0.03
CC(O)N=C=C=C(O)CO>>CC=O.N=C=C=C(O)CO  +0.57 ± 0.03
CC(O)N=C=C=C(O)CO>>C=O.CC(O)/N=C\C#CO  +1.23 ± 0.03
CN1CC1(C)OOC=O>>CC(=O)N(C)COC=O  -4.17 ± 0.03
CN1CC1(C)OOC=O>>C=[N+](C)C(C)=O.O=C[O-]  -0.49 ± 0.09
CN1CC1(C)OOC=O>>C=NC.CC(=O)OC=O  -2.89 ± 0.03
C/C(Cl)=C(/Cl)NO>>C=C(Cl)C(=N)Cl.O  -1.27 ± 0.02
C/C(Cl)=C(/Cl)NO>>CC(O)(Cl)C(=N)Cl  -2.12 ± 0.02
C/C(Cl)=C(/Cl)NO>>CC(Cl)/C(Cl)=N/O  -0.73 ± 0.02
C/C(Cl)=C(/Cl)NO>>CC(Cl)/C(Cl)=[NH+]/[O-]  -0.08 ± 0.02
C/C(Cl)=C(/Cl)NO>>C=C=C(Cl)NO.Cl  +1.41 ± 0.02
C1=C2NCCCC2CC1>>C=CCC1CCCC1=N  +0.54 ± 0.03
C1=C2NCCCC2CC1>>C1CN[C@]23C[C@H]2C[C@@H]3C1  +1.44 ± 0.03
C1=C2NCCCC2CC1>>C=NC1=CCCC1CC  +0.79 ± 0.03
COCC(C)C.O=C=C=CCBr>>COCC(C)CC(=O)/C=C/CBr  -1.93 ± 0.04
COCC(C)C.O=C=C=CCBr>>CC(=C=O)C(CBr)OCC(C)C  -1.87 ± 0.04
COCC(C)C.O=C=C=CCBr>>CC(C)COCC(C#CO)CBr  -0.46 ± 0.04